Calculated reactions and barriers (electronic energies, gas phase; relative to separate molecules; from a machine-learned potential, ±0.6 kcal/mol)

OC/C=C/[CH:1]=[O:2].O[NH2:3]>>OC/C=C/[CH:1]([OH:2])[NH:3]O
broken N3–H4; formed C1–N3, O2–H4
Ea = 32.6 kcal/mol; energy change -13.8 kcal/mol

N[OH:3].O=C/[CH:2]=[CH:1]/CO>>N[O:3][CH:1](CO)[CH2:2]C=O
broken O3–H4; formed C1–O3, C2–H4
Ea = 47.2 kcal/mol; energy change -14.7 kcal/mol

N[OH:3].O=C/[CH:2]=[CH:1]/CO>>N[O:3][CH:2](C=O)[CH2:1]CO
broken O3–H4; formed C1–H4, C2–O3
Ea = 60.3 kcal/mol; energy change -13.9 kcal/mol